Calculated reaction energies (gas phase, electronic energies; products apart; ±0.6 kcal/mol)

reaction, reaction energy (kcal/mol)
CCC(N)(F)/C=C\O>>CC/C(F)=C\C=O.N  +17.8